[1,3] hydrogen shift: 6 computed examples (electronic energies, gas phase; closed-shell steps only; machine-learned potential, ±2 kJ/mol)

(reaction energy; kJ/mol)
CCC[Se](C)=O>>[CH2-][Se+](O)CCC  81
C=CC(C)C(=O)C=N>>C=CC(C)C(O)=C=N  96
C[C@H]1[C@H](C)C1(N)CF>>C[C@H]1[C@H](C)C1([NH3+])[CH-]F  312
C=C1C(=O)C(N)=C[Si]1(C)N>>C=C1C(=O)C(=N)C[Si]1(C)N  41
CC1ONCCC1=S>>CC1ONCC=C1S  10
CSCC[Se](C)=O>>CSC[CH-][Se+](C)O  78